Calculated reaction path (gas phase, electronic energies; ±0.03 eV)

ON(C(F)=S)C1CCS1 → O/N=C(\F)SC1CCS1 ([1,3] shift of a group)

Start (Å)
O 1.3 -0.7 2.0
N 0.3 -0.8 1.0
C -0.6 -1.8 1.3
F -0.1 -2.7 2.0
S -2.2 -1.8 0.7
C -0.1 0.5 0.4
C -0.5 0.4 -1.1
C 0.5 1.4 -1.6
S 1.3 1.5 0.0
H 2.1 -0.7 1.4
H -0.8 1.0 1.1
H -0.4 -0.6 -1.4
H -1.6 0.7 -1.2
H 0.0 2.4 -1.9
H 1.1 1.0 -2.4

Saddle point (Å), 2.26 eV above the start
O 1.5 -2.3 1.2
N 0.4 -1.7 0.6
C -0.7 -1.9 1.4
F -0.6 -2.6 2.5
S -2.2 -1.1 1.0
C -0.1 0.9 0.4
C -0.4 0.7 -1.0
C 0.3 2.0 -1.5
S 0.6 2.4 0.3
H 2.1 -2.3 0.5
H -0.3 0.4 1.3
H 0.1 -0.2 -1.4
H -1.4 0.7 -1.2
H -0.3 2.8 -1.9
H 1.2 1.9 -2.0

Product (Å), 0.05 eV from the start
O 0.9 -3.2 1.2
N 0.6 -1.9 0.9
C -0.4 -1.5 1.7
F -0.9 -2.2 2.6
S -1.0 0.2 1.6
C 0.0 0.9 0.4
C -0.3 0.6 -1.1
C -0.1 2.1 -1.6
S -0.3 2.7 0.2
H 1.6 -3.3 0.6
H 1.1 0.6 0.6
H 0.4 -0.1 -1.6
H -1.3 0.2 -1.2
H -0.9 2.4 -2.2
H 0.8 2.3 -2.0

Changing bonds at start, saddle and product (Å; atoms numbered as listed): N2–C6 1.46, 2.67, 2.82; S5–C6 3.05, 2.95, 1.80


CC1=C(O)C(Br)C1 → CC(=C=O)CCBr

Start (Å)
C -1.8 -0.8 -0.7
C -0.5 -0.2 -0.3
C 0.0 0.2 0.9
O -0.4 0.3 2.1
C 1.3 0.6 0.3
Br 2.9 -0.2 1.1
C 0.8 0.1 -1.0
H -1.7 -1.8 -1.2
H -2.2 -0.1 -1.5
H -2.5 -0.9 0.1
H 0.3 0.4 2.7
H 1.6 1.7 0.3
H 1.4 -0.8 -1.4
H 0.7 0.8 -1.8

Saddle point (Å), 3.41 eV above the start
C -1.8 -0.8 -0.8
C -0.5 -0.2 -0.2
C -0.3 0.1 1.0
O -0.5 0.2 2.3
C 1.4 0.6 0.5
Br 3.0 -0.2 1.2
C 0.8 0.1 -0.8
H -1.6 -1.7 -1.3
H -2.1 -0.1 -1.6
H -2.6 -0.9 -0.1
H 0.7 0.5 1.8
H 1.5 1.7 0.5
H 1.4 -0.8 -1.2
H 0.8 0.8 -1.6

Product (Å), -0.28 eV from the start
C -1.7 -0.8 -1.0
C -0.7 -0.2 -0.0
C -1.1 0.3 1.2
O -1.5 0.7 2.2
C 1.6 0.6 0.7
Br 3.5 0.6 0.2
C 0.8 -0.1 -0.4
H -1.4 -1.8 -1.2
H -1.6 -0.2 -1.9
H -2.7 -0.7 -0.6
H 1.6 0.0 1.6
H 1.3 1.6 0.8
H 1.1 -1.1 -0.5
H 0.9 0.4 -1.3

Changing bonds at start, saddle and product (Å; atoms numbered as listed): C3–C5 1.49, 1.81, 2.79; O4–H11 0.96, 1.34, 3.20; C5–H11 2.65, 1.50, 1.09


C#CC(N)(CC)SN=S → CCC(N)=C=CSN=S ([3,3] sigmatropic shift)

Start (Å)
C -1.7 1.1 -1.6
C -0.8 0.7 -0.8
C 0.2 0.3 0.1
N -0.2 0.4 1.5
C 0.6 -1.2 -0.2
C -0.5 -2.2 -0.1
S 1.7 1.3 -0.3
N 1.2 2.7 0.4
S 2.2 4.0 0.4
H -2.4 1.5 -2.2
H 0.5 0.1 2.1
H -0.4 1.4 1.7
H 1.4 -1.5 0.5
H 1.1 -1.2 -1.2
H -1.3 -1.9 -0.8
H -0.2 -3.2 -0.3
H -1.0 -2.1 0.9

Saddle point (Å), 0.82 eV above the start
C -0.8 2.0 -1.2
C -0.6 0.9 -0.6
C 0.2 0.1 0.3
N -0.4 0.1 1.6
C 0.6 -1.3 -0.2
C -0.6 -2.2 -0.4
S 2.0 1.1 0.2
N 1.4 2.6 0.6
S 0.9 3.5 -0.6
H -1.5 2.6 -1.8
H 0.3 -0.4 2.2
H -0.5 1.0 1.9
H 1.3 -1.7 0.5
H 1.1 -1.1 -1.2
H -1.3 -1.8 -1.1
H -0.3 -3.2 -0.7
H -1.1 -2.3 0.5

Product (Å), -0.23 eV from the start
C -0.1 2.2 -1.0
C -0.3 1.1 -0.3
C -0.5 0.1 0.4
N -1.6 -0.1 1.3
C 0.4 -1.1 0.3
C -0.4 -2.3 -0.4
S 3.0 1.4 -1.0
N 2.6 2.9 -0.5
S 1.0 3.5 -0.4
H -0.5 2.4 -1.9
H -1.3 -0.6 2.2
H -2.1 0.8 1.6
H 0.7 -1.4 1.3
H 1.2 -0.9 -0.3
H -0.7 -2.1 -1.4
H 0.3 -3.2 -0.4
H -1.2 -2.6 0.2

Bond lengths, start to saddle to product (Å; atoms in order): C3–S7 1.88, 2.06, 4.01; C1–S9 5.16, 2.31, 1.78